Lowest calculated barriers found (gas phase, electronic energies; reactants and products apart; closed-shell steps only; machine-learned potential, ±0.03 eV)

Reactant: c1csc(COCc2ccncc2)c1
Product: C1#[SH]=C(COCc2ccncc2)C=C1
Reaction energy: 3.66 eV
Barrier: 3.94 eV

Reactant: c1csc(COCc2ccncc2)c1
Product: S=C/C=C\C=C/OCc1ccncc1
Reaction energy: 1.25 eV
Barrier: 4.14 eV

Reactant: CNC.COC[N+](=O)[O-]
Product: COC[N+]([O-])(O)N(C)C
Reaction energy: 0.85 eV
Barrier: 1.90 eV

Reactant: CN.COCNC(C)=O
Product: CNC(C)=O.COCN
Reaction energy: -0.09 eV
Barrier: 2.05 eV

Reactant: CN.COCNC(C)=O
Product: C.CNC(=O)NCOC
Reaction energy: -0.43 eV
Barrier: 3.29 eV

Reactant: CN.COCNC(C)=O
Product: CC(=O)CN.COCN
Reaction energy: 0.45 eV
Barrier: 3.59 eV